Computed reactions, easiest found (gas phase, no zero-point energy; products apart; closed-shell steps only; machine-learned potential, ±2 kJ/mol)

CC[Si](C)(C)N1CCC(=O)C1

| product | barrier (kJ/mol) | reaction energy (kJ/mol) |
|---|---|---|
| CC[Si](C)(C)[NH+]1CC=C([O-])C1 | 247 | 171 |
| CC[Si](C)(C)N1CC=C(O)C1 | 328 | 53 |
| C[C@H]1[C@]2(O)CCN(C2)[Si]1(C)C | 359 | 30 |

C1=NC[C@H]2OC[C@H]2C1

| product | barrier (kJ/mol) | reaction energy (kJ/mol) |
|---|---|---|
| OCC1C=CN=CC1 | 261 | -47 |
| C1=CCN=CC1.C=O | 273 | 41 |
| C1=COC1.C=CN=C | 300 | 217 |
| C=CNCC1C=CO1 | 349 | 106 |
| C1=N[C@H]2COC[C@H]2C1 | 362 | -84 |
| C1=NCC2[OH+]C[C-]2C1 | 400 | 386 |